Ring opening, calculated barrier and reaction energy (electronic energies, gas phase; closed-shell steps only; machine-learned potential)

(barrier, reaction energy; kcal/mol)
- ClC1=C2CCNC2=NOC1 → C=C(Cl)C1=C(N=O)NCC1: 36.5 ± 0.7, 24.3 ± 0.7
- C[C@H]1NO[C@@H](CP)SS1 → CC(N[O-])S/[S+]=C\CP: 47.8 ± 2.1, 41.0 ± 2.1
- C[C@H]1O[C@]2(C=S)O[C@H]12 → CC1C=[O+]/C(=C/[S-])O1: 23.6 ± 2.1, -0.2 ± 2.1
- C#C[C@H]1C(=O)[C@]1(N)NC → C#C/C=C([O-])\C(N)=[NH+]\C: 5.7 ± 0.6, -33.9 ± 0.6